Isomers, calculated energies in kJ/mol (electronic energies, gas phase; best shapes found; machine-learned potential, ±3 kJ/mol)

isomer,energy
C=CC(O)C(=N)C(=O)O,0
N=C(C(=O)O)C1CCO1,24
[NH2+]=C(C(=O)[O-])C1CCO1,85

isomer,energy
C[C@@H]1CO[C@@](C)(N)[C@H](C)C1,0
C=C(C)C[C@@H](C)[C@](C)(N)O,47
C[C@H](C=O)C[C@@H](C)[C@H](C)N,57
CC(=N)[C@H](C)C[C@H](C)CO,60
C/C(N)=C(/C)CC(C)CO,64
C=C(N)OCC(C)CCC,89